Loss of acetic acid, calculated (electronic energies, gas phase; products apart; closed-shell steps only; machine-learned potential)

(reaction energy, barrier; kcal/mol)
CC(=O)O/C=N/S>>CC(=O)O.[C-]#[N+]S  21.8 ± 0.5  45.8 ± 0.5
CC(=O)OC(C)=C=S>>C=C=C=S.CC(=O)O  19.2 ± 0.6  58.2 ± 0.7
CC/C=C/COC(C)=O>>C=C=CCC.CC(=O)O  25.4 ± 0.4  65.2 ± 0.4
CO/C(CC(=O)O)=N/CCC(=O)O>>C=N/C(=C\C(=O)O)OC.CC(=O)O  29.2 ± 0.9  74.2 ± 0.9
C/N=C(\COC(C)=O)OC>>C=NC(=C)OC.CC(=O)O  18.4 ± 0.7  75.9 ± 0.7